Calculated reactions, lowest barriers found (gas phase, no zero-point energy; relative to separate molecules; from a machine-learned potential)

{"reactant": "CCCS/C(C#[S+])=C(\\C)[C][O-]", "reactions_kcal_mol": [{"product": "CCCSC1=C(C)C(=O)C1=S", "barrier": 20.7, "reaction_energy": -16.7, "error": 0.8, "type": "ring closure (ring of 4)"}, {"product": "CCCC1=[S+]C([O-])=C(C)C1=S", "barrier": 64.3, "reaction_energy": -23.6, "error": 2.1}]}

---

{"reactant": "C1=NC12CCS2.CC(C)C=N", "reactions_kcal_mol": [{"product": "CC(C)=CN[C@H]1N[C@@]12CCS2", "barrier": 25.5, "reaction_energy": -25.5, "error": 0.8, "type": "addition"}]}

---

{"reactant": "C=C/C=C\\[C@H]1C[C@@H]1OC(C)=O", "reactions_kcal_mol": [{"product": "C/C=C\\C=C1\\CC1OC(C)=O", "barrier": 41.7, "reaction_energy": 8.1, "error": 0.5, "type": "[1,5] hydrogen shift"}, {"product": "C=C/C=C\\C=C\\COC(C)=O", "barrier": 66.2, "reaction_energy": -12.0, "error": 2.0}, {"product": "C/C=C\\[C@@H]1[C@H]2[C@H](OC(C)=O)[C@@H]12", "barrier": 84.9, "reaction_energy": 21.2, "error": 0.5}, {"product": "CC(=O)O/C=C/C1C=CCC1", "barrier": 93.5, "reaction_energy": -22.1, "error": 2.1}]}

---

{"reactant": "CC#C/C=C\\[C@H]1C[C@H]1[SiH3]", "reactions_kcal_mol": [{"product": "CC1=C=CC[C@H]2C[C@H]2[SiH2]1", "barrier": 51.2, "reaction_energy": -14.3, "error": 0.7}]}